Calculated reaction path (electronic energies, gas phase; ±0.8 kcal/mol)

CS(=O)C(C=O)/C=C/c1cccs1 → C=S=O.O=C/C=C/Cc1cccs1

Reactant (Å):
C -0.63 -0.05 -0.29
C 0.59 -0.59 -0.45
C 1.64 0.04 -1.29
C 2.32 -0.93 -2.24
O 2.07 -2.11 -2.26
C -1.70 -0.58 0.52
C -2.99 -0.10 0.58
C -3.82 -0.84 1.47
C -3.15 -1.86 2.07
S -1.51 -1.94 1.57
S 3.01 0.74 -0.26
C 2.07 2.08 0.47
O 3.95 1.37 -1.22
H -0.87 0.87 -0.81
H 0.85 -1.52 0.03
H 1.27 0.90 -1.86
H 3.06 -0.47 -2.91
H -3.32 0.75 0.00
H -4.86 -0.62 1.65
H -3.53 -2.58 2.78
H 1.71 2.72 -0.33
H 1.25 1.68 1.06
H 2.76 2.62 1.10

Transition state (Å), 37.0 kcal/mol above it:
C -0.36 0.15 -0.48
C 0.48 -0.90 -0.94
C 1.50 -0.67 -1.81
C 2.49 -1.72 -2.12
O 2.50 -2.81 -1.59
C -1.48 -0.10 0.44
C -2.59 0.69 0.62
C -3.46 0.20 1.63
C -3.00 -0.96 2.19
S -1.51 -1.45 1.51
S 2.98 1.11 -0.33
C 1.73 1.34 0.77
O 2.97 2.19 -1.35
H -0.55 0.96 -1.18
H 0.46 -1.86 -0.44
H 1.55 0.25 -2.39
H 3.25 -1.46 -2.87
H -2.77 1.59 0.05
H -4.39 0.67 1.91
H -3.46 -1.55 2.96
H 0.60 0.78 0.23
H 1.84 0.75 1.67
H 1.39 2.37 0.89

Product (Å), at 14.0 kcal/mol:
C -0.19 0.69 0.04
C 0.51 -0.50 -0.55
C 1.01 -0.55 -1.78
C 1.70 -1.76 -2.29
O 1.98 -2.72 -1.60
C -1.59 0.36 0.47
C -2.75 0.61 -0.21
C -3.91 0.12 0.46
C -3.60 -0.49 1.64
S -1.92 -0.48 1.93
S 3.59 0.99 0.04
C 3.63 0.48 1.57
O 2.69 2.13 -0.20
H -0.21 1.50 -0.68
H 0.61 -1.39 0.08
H 0.92 0.30 -2.46
H 1.96 -1.74 -3.36
H -2.77 1.13 -1.16
H -4.91 0.23 0.08
H -4.28 -0.94 2.34
H 0.39 1.05 0.90
H 4.27 -0.36 1.76
H 3.05 0.94 2.35

Changing bonds at start, saddle and product (Å; atoms numbered as listed): C3-S11 1.85, 2.75, 3.51; C12-H21 1.09, 1.38, 3.35; C1-H21 3.62, 1.35, 1.09


COCOCN.O=[N+]=O → C=[NH2+].COCO[N+](=O)[O-] (substitution at oxygen)

Reactant (Å):
C -1.03 0.88 -1.07
O 0.01 -0.09 -1.11
C 1.15 0.23 -0.37
O 0.95 -0.29 0.92
C 2.08 -0.05 1.76
N -2.26 0.12 -1.21
H -1.03 1.40 -0.11
H -0.86 1.60 -1.87
H 2.00 -0.26 -0.85
H 1.31 1.31 -0.33
H 2.25 1.02 1.88
H 1.86 -0.49 2.73
H 2.98 -0.52 1.34
H -2.39 -0.15 -2.18
H -3.05 0.71 -0.97
O -1.59 -1.09 1.25
N -1.35 -1.74 0.37
O -1.11 -2.48 -0.43

Transition state (Å), 2.7 kcal/mol above it:
C -1.23 0.85 -0.81
O -0.25 -0.25 -0.93
C 1.04 0.04 -0.39
O 0.93 -0.14 0.98
C 2.16 0.14 1.66
N -2.45 0.35 -1.30
H -1.30 1.12 0.24
H -0.78 1.66 -1.38
H 1.74 -0.66 -0.85
H 1.31 1.07 -0.66
H 2.44 1.18 1.52
H 1.98 -0.05 2.71
H 2.95 -0.51 1.29
H -2.62 0.55 -2.28
H -3.25 0.61 -0.74
O -1.64 -1.39 0.86
N -0.87 -1.81 0.14
O -0.26 -2.65 -0.33

Product (Å), at -17.9 kcal/mol:
C -1.70 1.80 -0.02
O -0.07 -0.75 -1.21
C 1.24 -0.50 -0.71
O 1.08 0.19 0.49
C 2.20 0.04 1.37
N -2.55 1.06 -0.62
H -0.77 1.37 0.32
H -1.93 2.85 0.13
H 1.79 -1.43 -0.58
H 1.69 0.12 -1.49
H 3.09 0.48 0.94
H 1.94 0.56 2.29
H 2.36 -1.02 1.59
H -3.43 1.43 -0.95
H -2.35 0.05 -0.76
O -1.92 -1.68 -0.53
N -0.71 -1.81 -0.50
O -0.04 -2.65 -0.01

Changing bonds at start, saddle and product (Å; atoms numbered as listed): C1-O2 1.42, 1.48, 3.25; O2-N17 2.59, 1.99, 1.42